Calculated reaction path (gas phase, electronic energies; ±0.5 kcal/mol)

C/C=C(/C)C(C)=S → C=C/C(C)=C(/C)S ([1,5] hydrogen shift)

17
reactant, positions in Å
C -0.316 -0.320 2.437
C -0.882 0.154 1.138
C -0.378 0.031 -0.103
C -1.094 0.657 -1.274
C 0.899 -0.645 -0.410
C 1.774 0.040 -1.423
S 1.337 -2.071 0.247
H -0.786 -1.258 2.740
H 0.754 -0.500 2.385
H -0.519 0.415 3.215
H -1.818 0.697 1.213
H -1.261 -0.073 -2.067
H -2.058 1.046 -0.958
H -0.520 1.479 -1.703
H 1.905 1.092 -1.163
H 2.741 -0.451 -1.482
H 1.302 0.009 -2.407

17
transition state, 27.0 kcal/mol above the reactant
C -0.594 -0.587 2.333
C -0.861 0.269 1.258
C -0.354 0.152 -0.049
C -0.901 1.086 -1.101
C 0.827 -0.545 -0.306
C 1.543 -0.290 -1.607
S 1.640 -1.531 0.821
H -0.723 -1.654 2.196
H 0.736 -0.880 2.011
H -0.869 -0.233 3.320
H -1.369 1.206 1.472
H -1.211 0.539 -1.991
H -1.772 1.614 -0.721
H -0.167 1.828 -1.418
H 1.744 0.774 -1.743
H 2.483 -0.834 -1.643
H 0.925 -0.613 -2.446

17
product, 5.7 kcal/mol relative to the reactant
C -1.133 -0.611 2.173
C -0.798 0.413 1.382
C -0.168 0.320 0.056
C -0.832 1.133 -1.033
C 0.943 -0.383 -0.235
C 1.511 -0.412 -1.630
S 1.943 -1.304 0.886
H -0.942 -1.636 1.881
H 1.313 -0.970 2.016
H -1.627 -0.441 3.119
H -1.063 1.417 1.702
H -1.174 0.495 -1.849
H -1.702 1.657 -0.642
H -0.154 1.873 -1.460
H 1.823 0.585 -1.943
H 2.376 -1.069 -1.694
H 0.765 -0.764 -2.344

Changing bonds at start, saddle and product (Å; atoms numbered as listed): C1–H9 1.09, 1.40, 2.48; S7–H9 2.72, 1.63, 1.34